Calculated reactions, lowest barriers found (gas phase, no zero-point energy; relative to separate molecules; products apart, ions in contact; closed-shell steps only; ±3 kJ/mol)

Start: C1O[C@H]2CN[C@@H]12.COC(C)=S
* CC(=O)[S-].C[NH+]1CC2OCC21, ΔE -68 kJ/mol; activation energy 232 kJ/mol
* CO[C@H](C)SN1C[C@@H]2OC[C@@H]21, ΔE 0 kJ/mol; activation energy 247 kJ/mol
Start: O=C(OC(F)C(=O)S)SCO
* C=O.O=C(S)C(F)OC(O)=S, ΔE 116 kJ/mol; activation energy 116 kJ/mol
* O=C(OC(F)C(O)=S)SCO, ΔE 15 kJ/mol; activation energy 152 kJ/mol
* O=C1S[C@](O)(SCO)O[C@@H]1F, ΔE 46 kJ/mol; activation energy 178 kJ/mol
* C=O.O=C(S)OC(F)C(=O)S, ΔE 89 kJ/mol; activation energy 234 kJ/mol
* O=C(S)[C@H](F)O[C@@]1(O)OCS1, ΔE 102 kJ/mol; activation energy 267 kJ/mol
* O=C(O/C(F)=C(\O)S)SCO, ΔE 93 kJ/mol; activation energy 338 kJ/mol